Computed barriers and reaction energies (electronic energies, gas phase; reactants and products apart; ±0.7 kcal/mol)

C/C(=[CH:1]/C)[CH:2]([OH:3])[SiH2:4]O → C/C([CH2:1]C)=[CH:2]/[O:3][SiH2:4]O (rearrangement): broken C2-Si4, O3-H5; formed C1-H5, O3-Si4; activation energy 54.3 kcal/mol, ΔE -32.5 kcal/mol

C/[CH:1]=[C:2](/C)C([SiH2]O)[OH:3] → C[CH2:1][C@:2]1(C)[C@@H]([SiH2]O)[O:3]1 (rearrangement): broken O3-H4; formed C1-H4, C2-O3; activation energy 65.3 kcal/mol, ΔE +6.2 kcal/mol

C/C=C(/C)[CH:1]([OH:2])[SiH2:3]O → C/C=C(C)\[CH:1]=[SiH:3]/O.[OH2:2] (loss of water): broken C1-O2, Si3-H4; formed O2-H4; activation energy 69.9 kcal/mol, ΔE +23.7 kcal/mol

C/[CH:1]=[C:2](/C)C(O)[SiH2][OH:3] → C[C@H:1]1[C@@H:2](C)[C@H](O)[SiH2][O:3]1 (rearrangement): broken O3-H4; formed C1-O3, C2-H4; activation energy 76.3 kcal/mol, ΔE -4.3 kcal/mol

C=C(N)C([OH:3])=[S:4].FC1([CH:2]=[O:1])NS1 → C=C(N)C(=[O:3])[S:4][C@@H:2]([C@@]1(F)NS1)[OH:1] (addition): broken O3-H5; formed O1-H5, C2-S4; activation energy 3.2 kcal/mol, ΔE -16.6 kcal/mol

FC1([CH:2]=[O:1])NS1.OC(=S)C(=[CH2:3])[NH2:4] → OC(=S)C([CH2:3][C@@H:2]([C@@]1(F)NS1)[OH:1])=[NH:4] (addition): broken N4-H5; formed O1-H5, C2-C3; activation energy 9.1 kcal/mol, ΔE -21.1 kcal/mol

C=C(C(O)=S)[NH2:3].FC1([CH:2]=[O:1])NS1 → C=C(C(O)=S)[NH:3][C@@H:2]([C@@]1(F)NS1)[OH:1] (addition): broken N3-H4; formed O1-H4, C2-N3; activation energy 34.8 kcal/mol, ΔE -13.6 kcal/mol

C=C(N)C(=S)[OH:3].FC1([CH:2]=[O:1])NS1 → C=C(N)C(=S)[O:3][C@@H:2]([C@@]1(F)NS1)[OH:1] (addition): broken O3-H4; formed O1-H4, C2-O3; activation energy 40.7 kcal/mol, ΔE -12.1 kcal/mol